Calculated reaction energies (electronic energies, gas phase; reactants and products apart; closed-shell steps only; from a machine-learned potential, ±0.6 kcal/mol)

C[SiH](N)C(=N)N
1. C[SiH](N)N[C]N; ΔE = +8.3 kcal/mol  ([1,2] shift of a group)
2. C[SiH](N)N.[C-]#[NH+]; ΔE = +12.1 kcal/mol
3. C[SiH]1NC1(N)N; ΔE = +40.8 kcal/mol
4. C[SiH](N)C#N.N; ΔE = -1.4 kcal/mol  (loss of ammonia)
5. C.N=C1N[SiH]1N; ΔE = +30.9 kcal/mol  (loss of methane)
6. C[Si](N)=C=N.N; ΔE = +54.7 kcal/mol  (loss of ammonia)
CN(PC=N)C(C)(N)NO
1. CC(=N)NO.CNPC=N; ΔE = +7.4 kcal/mol
2. C/C(N)=N/O.CNPC=N; ΔE = -3.0 kcal/mol
3. CN(PC=N)C(C)(N)[NH2+][O-]; ΔE = +13.4 kcal/mol  ([1,2] hydrogen shift)
4. C/C(=N/O)N(C)PC=N.N; ΔE = +1.0 kcal/mol  (loss of ammonia)
5. CN(PC=N)C(C)([NH3+])[N-]O; ΔE = +48.1 kcal/mol  ([1,3] hydrogen shift)
6. CN(/P=C/N)C(C)(N)NO; ΔE = -2.4 kcal/mol  ([1,3] hydrogen shift)
7. CNC(N)(O)N(C)PC=N; ΔE = -35.6 kcal/mol
C[C@]1(S)C[SiH2]C[C@H]1CN
1. C=C1C[SiH2]CC1CN.S; ΔE = +22.0 kcal/mol  (loss of hydrogen sulfide)
2. CC1(C)S[SiH2]CC1CN; ΔE = -18.1 kcal/mol
3. C=C1C[SiH2]CC1(C)S.N; ΔE = +12.9 kcal/mol  (loss of ammonia)
4. CC(=S)C[SiH2]CCCN; ΔE = +8.0 kcal/mol
5. C.NCC1C[SiH2]CC1=S; ΔE = +15.6 kcal/mol  (loss of methane)
6. C/C(S)=C/[SiH2]CCCN; ΔE = +14.4 kcal/mol
C[C@@H](F)CN(N)[C@H](C)N
1. CC(F)CNN.CC=N; ΔE = +17.8 kcal/mol
2. C=CCN(N)C(C)N.F; ΔE = +16.1 kcal/mol  (loss of hydrogen fluoride)
C=C/N=C(/F)Br.CPC(C)O
1. Br.C=C/N=C(/F)OC(C)PC; ΔE = -6.0 kcal/mol
2. CC(O)P(C)CC/N=C(/F)Br; ΔE = -27.9 kcal/mol  (addition)
C1=NC2COCN(C1)O2
1. OC1CO/C=N\C/C=N\1; ΔE = -21.6 kcal/mol
2. C=CNC1COC=NO1; ΔE = +4.7 kcal/mol
3. C=C/N=C/COCN=O; ΔE = +36.3 kcal/mol
CN(C=O)NS.N=CC(=S)Cl
1. CN(C=O)N(S)S/C(Cl)=C\N; ΔE = -9.2 kcal/mol  (addition)
2. CN(NS)C(O)SC(Cl)=C=N; ΔE = +17.9 kcal/mol  (addition)
3. CN(NS)C(=O)N/C=C(\S)Cl; ΔE = -28.9 kcal/mol  (addition)
FC#CNCF
1. F/C=[C-]/[NH+]=C/F; ΔE = +16.4 kcal/mol  ([1,4] hydrogen shift)
2. C=NC#CF.F; ΔE = +13.9 kcal/mol  (loss of hydrogen fluoride)
3. F/C=[NH+]\[C-]=C\F; ΔE = +16.3 kcal/mol  ([1,4] hydrogen shift)
4. FC=C=NCF; ΔE = -20.2 kcal/mol